Isomers, calculated energies in kcal/mol (gas phase, no zero-point energy; best shapes found; ±0.6 kcal/mol)

isomer,energy
C/C=C(/CF)C(Br)=C=S,0
CC(Br)C(=C=C=S)CF,5
CC(Br)/C(C#CS)=C\F,8
C/C(Br)=C(/C#CS)CF,10
C/C=C(/C#CSBr)CF,10

isomer,energy
C[C@H]1CC/C(=C\S)[C@@]1(C)CCl,0
C[C@H]1CC=C(CS)[C@@]1(C)CCl,0
C[C@H]1C[C@@H]2SC[C@H]2[C@@]1(C)CCl,18

isomer,energy
C[C@H](CN)C(=N)[C@H](N)O,0
CC(CN)C(N)(N)C=O,2
C[C@H](CN)[C@]1(N)N[C@@H]1O,17

isomer,energy
C/N=C1/CC=C(N)SC1,0
C=C1CC(C(N)=S)N1C,6
C=C1CC(C(=N)S)N1C,19
CN1[C@H]2C[C@H]2[C@@H]1C(N)=S,22
CC1=[N+](C)C(C(=N)[S-])C1,28